Calculated start, saddle point and product (gas phase, no zero-point energy; ±0.03 eV)

BN=NC(/C=C/N)OCC → BN/N=C/C=C/N.CC=O (loss of acetaldehyde)

Reactant (Å):
B 0.74 -3.11 0.53
N 1.01 -1.80 0.71
N 1.26 -0.63 0.87
C 0.33 0.30 0.11
C 1.03 0.74 -1.12
C 0.65 0.31 -2.33
N 1.30 0.57 -3.52
O 0.07 1.39 0.92
C -0.67 1.09 2.10
C -2.14 0.85 1.82
H 1.26 -3.66 -0.39
H 0.00 -3.62 1.31
H -0.57 -0.29 -0.12
H 1.88 1.40 -0.99
H -0.21 -0.35 -2.42
H 0.71 0.59 -4.34
H 1.96 1.33 -3.50
H -0.22 0.23 2.61
H -0.54 1.95 2.75
H -2.57 1.71 1.31
H -2.30 -0.04 1.21
H -2.68 0.70 2.76

Transition state (Å), 1.76 eV above it:
B 0.51 -2.66 1.89
N 0.65 -1.39 1.36
N 1.39 -0.72 0.51
C 0.56 -0.03 -0.35
C 1.23 0.72 -1.40
C 0.64 0.91 -2.59
N 1.21 1.52 -3.69
O -0.00 1.10 0.73
C -0.71 0.62 1.73
C -2.12 0.16 1.49
H 1.06 -3.56 1.35
H -0.21 -2.78 2.83
H -0.36 -0.54 -0.64
H 2.22 1.10 -1.18
H -0.35 0.50 -2.78
H 0.57 1.93 -4.35
H 2.01 2.10 -3.50
H -0.06 -0.57 1.93
H -0.49 1.11 2.67
H -2.75 1.01 1.24
H -2.17 -0.55 0.66
H -2.52 -0.33 2.38

Product (Å), at -0.94 eV:
B 0.56 -2.28 1.69
N 0.48 -1.20 0.81
N 1.28 -1.09 -0.31
C 1.03 -0.07 -1.05
C 1.78 0.19 -2.25
C 1.48 1.23 -3.05
N 2.09 1.52 -4.25
O -1.42 1.14 1.56
C -2.22 0.97 2.45
C -2.81 -0.35 2.81
H 1.32 -3.16 1.48
H -0.18 -2.25 2.63
H 0.23 0.63 -0.78
H 2.58 -0.49 -2.49
H 0.66 1.89 -2.79
H 2.06 2.48 -4.54
H 2.99 1.09 -4.40
H -0.16 -0.43 0.96
H -2.56 1.84 3.04
H -3.89 -0.30 2.71
H -2.41 -1.14 2.18
H -2.59 -0.57 3.86

Changing bonds at start, saddle and product (Å; atoms numbered as listed): C4–O8 1.39, 1.66, 3.77; C9–H18 1.09, 1.36, 2.90; N2–H18 3.04, 1.23, 1.02